Calculated start, saddle point and product (gas phase, electronic energies; ±1.5 kcal/mol)

C[C@H]1CC=C=N[C@]1(Cl)CCN → C[C@H]1C[C@H](C#N)[C@]1(Cl)CCN ([1,3] shift of a group)

24
reactant, positions in Å
C -1.70 -1.06 -0.00
C -0.34 -0.75 0.61
C 0.16 -1.96 1.44
C 1.69 -2.09 1.45
C 2.17 -0.95 1.00
N 1.87 0.10 0.42
C 0.69 -0.23 -0.44
Cl 1.04 -1.54 -1.63
C 0.27 0.99 -1.23
C -0.10 2.20 -0.37
N -0.34 3.34 -1.24
H -2.38 -1.42 0.77
H -1.61 -1.84 -0.77
H -2.15 -0.18 -0.46
H -0.46 0.09 1.30
H -0.29 -1.91 2.43
H -0.19 -2.89 0.98
H 2.20 -3.03 1.50
H -0.57 0.73 -1.87
H 1.10 1.27 -1.87
H 0.74 2.44 0.28
H -0.95 1.96 0.28
H -1.19 3.21 -1.77
H -0.48 4.18 -0.69

24
transition state, 23.8 kcal/mol above the reactant
C -1.81 -1.13 0.10
C -0.39 -0.77 0.55
C 0.18 -1.98 1.35
C 1.67 -2.00 1.46
C 2.23 -0.77 1.25
N 2.29 0.35 0.87
C 0.43 -0.32 -0.62
Cl 1.08 -1.60 -1.56
C 0.19 0.96 -1.34
C -0.09 2.16 -0.44
N -0.25 3.35 -1.27
H -2.40 -1.47 0.95
H -1.78 -1.93 -0.64
H -2.31 -0.27 -0.35
H -0.45 0.09 1.22
H -0.31 -1.94 2.33
H -0.13 -2.91 0.88
H 2.25 -2.91 1.45
H -0.66 0.83 -2.03
H 1.06 1.19 -1.97
H 0.77 2.31 0.22
H -0.96 1.95 0.19
H -1.12 3.30 -1.79
H -0.31 4.17 -0.69

24
product, -36.2 kcal/mol relative to the reactant
C -2.18 -1.35 0.18
C -0.80 -0.87 0.57
C 0.17 -1.81 1.31
C 1.34 -1.12 0.56
C 1.97 -0.06 1.34
N 2.45 0.77 1.99
C 0.30 -0.62 -0.49
Cl 0.24 -1.91 -1.76
C 0.44 0.71 -1.20
C 0.07 1.94 -0.38
N 0.36 3.13 -1.17
H -2.78 -1.53 1.07
H -2.12 -2.27 -0.39
H -2.70 -0.60 -0.43
H -0.88 0.06 1.14
H 0.19 -1.76 2.40
H 0.06 -2.84 0.98
H 2.12 -1.77 0.16
H -0.19 0.69 -2.09
H 1.47 0.82 -1.55
H 0.67 2.00 0.53
H -0.98 1.87 -0.08
H -0.27 3.20 -1.96
H 0.24 3.97 -0.62

Changing bonds at start, saddle and product (Å; atoms numbered as listed): N6-C7 1.49, 2.47, 3.56; C4-C7 2.83, 2.95, 1.56